Computed reactions and their energies (gas phase, no zero-point energy; products apart; from a machine-learned potential, ±0.7 kcal/mol)

**C=CC(C)/C(N=S)=C(\C)O**
  C=CC(C)/C(=N/S)C(C)=O   ΔE -11 kcal/mol
**C[C@@H](F)[C@@]1(S)OCC(C)(C)O1**
  CC(F)C(=S)OCC(C)(C)O   ΔE +2 kcal/mol
  CC(F)C(=S)OC(C)(C)CO   ΔE +7 kcal/mol
  CC1(C)COC(=S)O1.CCF   ΔE +8 kcal/mol
**O=C=C1COC(Br)CO1**
  C=C(OCC=O)C(=O)Br   ΔE -15 kcal/mol
  Br.O=C=C1COC=CO1   ΔE +19 kcal/mol
  C=C1OCC(Br)OC1=O   ΔE -28 kcal/mol
  C=C(C=O)OCC(=O)Br   ΔE -17 kcal/mol